Computed activation energies (gas phase, electronic energies; relative to separate molecules; from a machine-learned potential)

**CC/C=C(\F)C(C)(C)OC**
1. C=O.CCCC(F)=C(C)C; activation energy 47.8 ± 0.7 kcal/mol  (loss of formaldehyde)
2. C=C(C)/C(F)=C/CC.CO; activation energy 65.7 ± 0.7 kcal/mol  (loss of methanol)
3. C/C=C/C(F)=C(C)C.CO; activation energy 83.0 ± 0.8 kcal/mol  (loss of methanol)
4. CC[C@H](C)[C@@]1(F)OC1(C)C; activation energy 95.9 ± 0.7 kcal/mol
5. CCCC1(F)COC1(C)C; activation energy 99.4 ± 0.7 kcal/mol
6. CC/C(C)=C(\F)C(C)(C)O; activation energy 104.9 ± 0.7 kcal/mol

**C/C(=N/C(C)Br)C1C=C1**
1. C/C=N/C(C)(Br)C1C=C1; activation energy 30.5 ± 0.6 kcal/mol  ([1,3] shift of a group)
2. C/C=N/[C@@]1(C)[C@H]2[C@@H](Br)[C@@H]21; activation energy 38.8 ± 0.7 kcal/mol
3. C/C(Br)=N/C1(C)[C@H]2C[C@@H]21; activation energy 41.5 ± 0.6 kcal/mol
4. C=C/C=C(C)/N=C(/C)Br; activation energy 56.4 ± 0.8 kcal/mol
5. C/C(=N/CCBr)C1C=C1; activation energy 58.9 ± 0.6 kcal/mol
6. C=C/C=C(C)/N=C(\C)Br; activation energy 59.6 ± 0.7 kcal/mol
7. C=C(NC(C)Br)C1C=C1; activation energy 64.8 ± 0.6 kcal/mol  ([1,3] hydrogen shift)

**C=C(CC)/C(=C\Br)CC**
1. CCC1=C(CC)C(Br)C1; activation energy 47.9 ± 0.6 kcal/mol  (ring closure (ring of 4))
2. C=C.C=C=C(CC)CBr; activation energy 68.2 ± 0.6 kcal/mol  (loss of ethylene)
3. CC/C(=C/Br)C1(C)CC1; activation energy 77.1 ± 2.1 kcal/mol
4. C/C=C(C)\C(=C/Br)CC; activation energy 79.8 ± 0.6 kcal/mol  ([1,3] hydrogen shift)

**CN1C(=O)C1P.Fn1sccc1=S**
1. CN1[C@H](P)[C@@]1(F)OSc1ccsn1; activation energy 13.3 ± 1.0 kcal/mol
2. CN1[C@H](P)[C@]1(O)SC1=C=CSN1F; activation energy 27.8 ± 1.0 kcal/mol  (addition)